Calculated reaction path (gas phase, electronic energies; from a machine-learned potential, ±0.7 kcal/mol)

C=C[Si@@](C)(O)[C@@H]1CN[C@H]1F → C=C[Si@@](C)(O)[C@H]1C=NC1.F (loss of hydrogen fluoride)

Start (Å)
C 1.3 -1.2 -2.7
C 0.3 -0.5 -2.1
Si 0.5 0.3 -0.5
C 2.3 0.1 0.2
O 0.2 1.9 -0.6
C -0.7 -0.4 0.7
C -2.2 -0.0 0.5
N -2.1 0.9 1.6
C -0.9 0.3 2.1
F -1.1 -0.7 3.1
H 2.3 -1.3 -2.3
H 1.2 -1.7 -3.7
H -0.6 -0.4 -2.6
H 2.5 -1.0 0.3
H 2.4 0.6 1.2
H 3.0 0.5 -0.5
H 0.6 2.4 -1.3
H -0.5 -1.5 0.8
H -2.4 0.5 -0.5
H -2.9 -0.9 0.6
H -2.9 0.9 2.3
H -0.1 1.0 2.5

Saddle point (Å), 42.0 kcal/mol above the start
C 1.4 -1.3 -2.8
C 0.4 -0.5 -2.2
Si 0.6 0.3 -0.6
C 2.3 0.1 0.1
O 0.2 1.9 -0.7
C -0.7 -0.4 0.7
C -2.2 -0.0 0.4
N -2.1 0.8 1.7
C -0.8 0.4 1.9
F -2.0 -0.2 3.8
H 2.3 -1.4 -2.3
H 1.2 -1.7 -3.7
H -0.6 -0.5 -2.7
H 2.6 -1.0 0.2
H 2.4 0.6 1.0
H 3.1 0.5 -0.6
H 0.6 2.4 -1.3
H -0.5 -1.4 0.8
H -2.4 0.6 -0.4
H -2.8 -0.9 0.6
H -2.7 0.9 2.5
H -0.3 0.6 2.8

Product (Å), 0.6 kcal/mol from the start
C 1.4 -1.2 -2.9
C 0.4 -0.6 -2.2
Si 0.7 0.2 -0.6
C 2.4 0.1 -0.0
O 0.2 1.8 -0.6
C -0.5 -0.6 0.7
C -2.0 -0.2 0.6
N -1.9 0.4 1.9
C -0.7 0.1 2.0
F -3.7 1.6 3.4
H 2.4 -1.3 -2.4
H 1.3 -1.7 -3.8
H -0.5 -0.5 -2.7
H 2.7 -1.0 0.1
H 2.6 0.6 0.9
H 3.1 0.5 -0.7
H 0.5 2.4 -1.3
H -0.3 -1.6 0.8
H -2.3 0.5 -0.2
H -2.7 -1.1 0.6
H -3.1 1.2 2.9
H -0.0 0.3 2.8

Bond lengths, start to saddle to product (Å; atoms in order): N8–H21 1.01, 1.03, 1.69; C9–F10 1.40, 2.25, 3.67; F10–H21 2.52, 1.89, 0.95